[1,5] hydrogen shift, calculated (electronic energies, gas phase; closed-shell steps only; ±0.6 kcal/mol)

reaction energy in kcal/mol
- C/N=C\C(=O)Br → C=N/C=C(\O)Br: 9.0
- CC[C@H](F)C#C[C@@H](N)CO → CCC(F)=C=[C-]C([NH3+])CO: 56.4
- C=NC#CC(N=C)OC → C=NC(=C=C=NC)OC: -9.9
- O/N=C1/C=NCC1F → ONC1=CN=CC1F: 17.3